Isomers by computed energy, kJ/mol (gas phase, electronic energies; best shapes found; ±3 kJ/mol)

| isomer | energy |
|---|---|
| CC(=N)C1(C)NNC1=S | 0 |
| C/C(N)=C(\C)NN=C=S | 9 |
| CC(=N)C1(C)NN=C1S | 45 |

| isomer | energy |
|---|---|
| FC(F)(F)O/C=C1/CCCN1 | 0 |
| FC(F)(F)OCC1C=CCN1 | 22 |
| C=CCC(C=N)OC(F)(F)F | 57 |
| C=CCN/C=C\OC(F)(F)F | 88 |

| isomer | energy |
|---|---|
| CCN1CCCC1=O | 0 |
| C=CCC(=O)NCC | 64 |
| CCOC1=NCCC1 | 76 |
| OC12CCCN1CC2 | 128 |
| C=CC/C(O)=N/CC | 131 |
| CC/N=C/CCC=O | 133 |

| isomer | energy |
|---|---|
| CCC1SC(C)=C1C | 0 |
| CC/C=C(/C)C(C)=S | 12 |
| CCC1SC1=C(C)C | 28 |
| C=C=C(C)C(S)CC | 79 |

| isomer | energy |
|---|---|
| C[C@@H](F)[C@](N)(C=O)CN | 0 |
| C[C@@H](F)[C@@H](N)[C@H](N)C=O | 6 |
| C/C(F)=C(\N)C(O)CN | 25 |
| C[C@@H](F)[C@@](N)(C=N)CO | 25 |
| C[C@@H](F)[C@@]1(N)[C@H](N)[C@H]1O | 71 |

| isomer | energy |
|---|---|
| C=C(NC)C(C)NC=O | 0 |
| CN[C@@H]1COC=N[C@H]1C | 46 |
| C=N[C@@H](C)[C@@H](C=O)NC | 111 |
| [C-]#[N+][C@@H](C)[C@@H](CO)NC | 118 |